Computed reactions and barriers (gas phase, no zero-point energy; relative to the pair in contact; products in contact; ±4 kJ/mol)

C/C([O-])=[N:1]/COS(C)(=O)=O.[OH:2][OH:3]>>CC(=O)[N:1](COS(C)(=O)=O)[O-:2].[OH2:3]
broken H4-O2, O2-O3; formed N1-O2, H4-O3
barrier 141 kJ/mol; ΔE -117 kJ/mol

C=[N+]([O-])[O-:2].N#Cc1ccc([CH:1]=C=O)cc1>>C=[N+]([O-])[OH:2].N#Cc1ccc([C:1]#C[O-])cc1
broken C1-H3; formed H3-O2
barrier 28 kJ/mol; ΔE 26 kJ/mol